Isomers by computed energy, kJ/mol (electronic energies, gas phase; best shapes found; ±3 kJ/mol)

isomer,energy
O=C1C(O)=C(Br)C=CC1O,0
O=C1C(=O)C(O)CC=C1Br,9
O=CC1(O)CC=C(Br)C1=O,9
O=C1C(=O)[C@@H](Br)[C@H]2C[C@@H]1O2,82
C/C=C(/Br)C(=O)C(=O)C=O,95
O=CC(=O)/C(Br)=C\C=C/O,107

---

isomer,energy
C=C1CN=C1CO,0
C=C1CN/C1=C/O,22
C=C=C(CO)N=C,50
CC12CN1/C2=C\O,115
CC1=CN=C1CO,131

---

isomer,energy
CSC1=CCCC(=N)C1,0
CSC1=CCC=C(N)C1,4
CSC1=C[C@@H](N)[C@H]2C[C@@H]12,70

---

isomer,energy
CC1C=NCN(C)C1=O,0
C/C=C1/OC=NCN1C,119
C=N[C@@H]1O/C(=N\C)[C@@H]1C,147
C=C/C(=N/C)O/C=N\C,165